Computed barriers and reaction energies (gas phase, no zero-point energy; reactants and products apart; closed-shell steps only; from a machine-learned potential)

C/[O+]=C(\O)Cc1ccc([NH2:2])[cH:1]c1>>C/[O+]=C(\O)CC1=C[CH2:1]C(=[NH:2])C=C1
broken N2–H3; formed C1–H3
activation energy 91.6 ± 0.9 kcal/mol, ΔE = +42.5 ± 0.8 kcal/mol

C/N=[C:1]1/S[SiH](C)N=C[CH2:2]1>>CN=[C:1]=[S+][SiH](C)[N-]C=[CH2:2]
broken C1–C2
activation energy 52.5 ± 0.6 kcal/mol, ΔE = +46.7 ± 0.6 kcal/mol

CC1(C)C2=[CH:4]C[C:1]1=C[CH2:2][CH2:3]2>>CC1(C)C(=[CH2:3])[C@@H:4]2C[C@:1]12C=[CH2:2]
broken C2–C3; formed C1–C4
activation energy 16.0 ± 0.4 kcal/mol, ΔE = -27.1 ± 0.4 kcal/mol

C[C:1]1(C)C2=[CH:3]C[C:2]1=CCC2>>C[C:1](C)=C1CCC=[C:2]2C[CH:3]12
broken C1–C2; formed C2–C3
activation energy 31.3 ± 0.5 kcal/mol, ΔE = -28.8 ± 0.4 kcal/mol

CC1(C)[C:1]2=C[CH2:2]C[C:3]1=[CH:4]C2>>CC1(C)[C@:1]23C=[CH:2]C[C@:3]12[CH2:4]C3
broken C2–H5; formed C1–C3, C4–H5
activation energy 39.7 ± 0.4 kcal/mol, ΔE = -33.3 ± 0.4 kcal/mol

CC1(C)[C:1]2=[CH:2]CC[C:3]1=[CH:4][CH2:5]2>>CC1(C)[C@:1]23[C@@H:2]4CC[C@:3]12[CH2:4][C@H:5]34
broken C5–H6; formed C1–C3, C2–C5, C4–H6
activation energy 66.7 ± 0.4 kcal/mol, ΔE = -2.2 ± 0.4 kcal/mol

O=[C:1]1[C@H:2]2NS[C@@H:3]1[NH:4][O:5]2>>N(S[CH:3]=[NH:4])[CH:2]=[O:5].[O+]#[C-:1]
broken C1–C2, C1–C3, N4–O5
activation energy 21.8 ± 0.6 kcal/mol, ΔE = -48.8 ± 0.7 kcal/mol

N1O[C@H]2[C:2](=[O:1])[C@@H]1S[NH:3]2>>N1O[C@H]2[C@@:2]3([OH:1])[C@@H]1S[N:3]23
broken N3–H4; formed O1–H4, C2–N3
activation energy 73.2 ± 0.6 kcal/mol, ΔE = +28.4 ± 0.6 kcal/mol

N1[C@H]2ON[C@H:4]([C:2]2=[O:1])[S:3]1>>N1C2ON[C-:4]3[C:2]2([OH:1])[S+:3]13
broken C4–H5; formed O1–H5, C2–S3
activation energy 80.5 ± 0.6 kcal/mol, ΔE = +48.6 ± 0.6 kcal/mol

CNCC(C)(NC)[PH:1][O:2][CH3:3]>>CNCC(C)(NC)[PH:1](=[O:2])[CH3:3]
broken O2–C3; formed P1–C3
activation energy 63.8 ± 2.1 kcal/mol, ΔE = -30.6 ± 0.7 kcal/mol

ClC([C:2]#CC=[S:1])[SH:3]>>ClC1[C:2](=C=C[SH:1])[S:3]1
broken S3–H4; formed S1–H4, C2–S3
activation energy 34.1 ± 0.5 kcal/mol, ΔE = +2.6 ± 0.5 kcal/mol

S=CC#C[CH:1]([SH:2])[Cl:3]>>S=CC#C[CH:1]=[S:2].[ClH:3]
broken C1–Cl3, S2–H4; formed Cl3–H4
activation energy 39.9 ± 0.5 kcal/mol, ΔE = +11.0 ± 0.5 kcal/mol

S[CH:2](C#CC=[S:1])[Cl:3]>>S[CH:2]=C=C=C[S:1][Cl:3]
broken C2–Cl3; formed S1–Cl3
activation energy 42.2 ± 0.5 kcal/mol, ΔE = +5.2 ± 0.5 kcal/mol

S=C[C:1]#C[CH:2](S)[Cl:3]>>S=C[C:1](=C=[CH:2]S)[Cl:3]
broken C2–Cl3; formed C1–Cl3
activation energy 47.0 ± 0.5 kcal/mol, ΔE = -6.4 ± 0.5 kcal/mol

Cl[CH:2](C#CC=[S:1])[SH:3]>>Cl[CH:2]=C=C=C[S:1][SH:3]
broken C2–S3; formed S1–S3
activation energy 49.4 ± 0.5 kcal/mol, ΔE = -0.4 ± 0.5 kcal/mol

S=[CH:1]C#C[CH:2](S)[Cl:3]>>S=[C:1]=C=C=[CH:2]S.[ClH:3]
broken C1–H4, C2–Cl3; formed Cl3–H4
activation energy 52.3 ± 0.5 kcal/mol, ΔE = +13.0 ± 0.5 kcal/mol

CC1=NNC[CH:1]([SH:2])[O:3]1>>C/C(=N/NC[CH:1]=[S:2])[OH:3]
broken C1–O3, S2–H4; formed O3–H4
activation energy 42.8 ± 0.6 kcal/mol, ΔE = +9.0 ± 0.6 kcal/mol

CC1=[N:1]NC[CH:2]([SH:3])[O:4]1>>CC([NH:1]NC[CH:2]=[S:3])=[O:4]
broken C2–O4, S3–H5; formed N1–H5
activation energy 44.4 ± 0.6 kcal/mol, ΔE = +1.1 ± 0.6 kcal/mol

CC1=N[NH:1][CH2:2][CH:3](S)[O:4]1>>CC(N=[NH:1])=[O:4].S[CH:3]=[CH2:2]
broken N1–C2, C3–O4
activation energy 48.5 ± 0.6 kcal/mol, ΔE = +32.8 ± 0.6 kcal/mol

CC1=[N:1][NH:2]CC([SH:3])O1>>CC1=[N:1][S:3]C(C[NH2:2])O1
broken N1–N2, S3–H4; formed N1–S3, N2–H4
activation energy 56.2 ± 2.1 kcal/mol, ΔE = -15.4 ± 0.6 kcal/mol

SC1CN[N:2]=C([CH3:1])O1>>SC1CN[NH:2]C(=[CH2:1])O1
broken C1–H3; formed N2–H3
activation energy 72.9 ± 0.6 kcal/mol, ΔE = +19.8 ± 0.6 kcal/mol

CC1=NN[CH2:1][CH:2]([SH:3])O1>>C/C(=N/N[CH3:1])O[CH:2]=[S:3]
broken C1–C2, S3–H4; formed C1–H4
activation energy 81.7 ± 0.6 kcal/mol, ΔE = +17.1 ± 0.6 kcal/mol

COC([NH2:1])=[C:2]=C1CC1>>COC(=[NH:1])[CH:2]=C1CC1
broken N1–H3; formed C2–H3
activation energy 44.1 ± 0.6 kcal/mol, ΔE = -27.9 ± 0.6 kcal/mol

COC(=C=[C:2]1C[CH2:3]1)[NH2:1]>>COC(C#[C:2]C[CH3:3])=[NH:1]
broken N1–H4, C2–C3; formed C3–H4
activation energy 44.2 ± 0.6 kcal/mol, ΔE = -31.8 ± 0.6 kcal/mol

N[C:3](=C=[C:4]1CC1)[O:2][CH3:1]>>N[C:3]#C[CH:4]1CC1.[CH2:1]=[O:2]
broken C1–H5, O2–C3; formed C4–H5
activation energy 48.8 ± 0.6 kcal/mol, ΔE = +6.8 ± 0.6 kcal/mol

C[O:1][C:2](N)=C=C1C[CH2:3]1>>C[OH:1].N[C:2]#CC1=[CH:3]C1
broken O1–C2, C3–H4; formed O1–H4
activation energy 79.1 ± 0.6 kcal/mol, ΔE = +35.0 ± 0.6 kcal/mol

CO[C:1](N)=C=[C:2]1[CH2:3][CH2:4]1>>CO[CH:1](N)C#[C:2][CH:4]=[CH2:3]
broken C2–C3, C4–H5; formed C1–H5
activation energy 91.8 ± 2.1 kcal/mol, ΔE = -14.8 ± 0.6 kcal/mol

O=C1O[C:1](=C=[S:2])[CH:3]1[OH:4]>>O=C(O[C:1]#C[SH:2])[CH:3]=[O:4]
broken C1–C3, O4–H5; formed S2–H5
activation energy 48.4 ± 0.6 kcal/mol, ΔE = +15.5 ± 0.6 kcal/mol

B/C(N)=C(/[OH:1])[CH:2](C)[F:3]>>BC(=[NH2+])/C([O-:1])=[CH:2]/C.[FH:3]
broken O1–H4, C2–F3; formed F3–H4
activation energy 36.8 ± 0.6 kcal/mol, ΔE = +25.3 ± 0.6 kcal/mol

CC(F)/[C:3](O)=[C:2](/N)[BH2:1]>>C[C@@H](F)[C@@:3]1(O)[BH:1][C@H:2]1N
broken B1–H4; formed B1–C3, C2–H4
activation energy 39.5 ± 0.6 kcal/mol, ΔE = +34.6 ± 0.6 kcal/mol

CCC1=[CH:1]OO1.FC(=S)/N=[CH:2]\Cl>>CCC1=[O+]O[C@H:1]1[C@@H:2](Cl)/N=C(/F)[S-]
formed C1–C2
activation energy 13.2 ± 0.8 kcal/mol, ΔE = +3.6 ± 0.9 kcal/mol

CC[C:2](C#[C:1]C)(CC)[CH2:3][CH3:4]>>CC[C:2](=C=[CH:1]C)CC.[CH2:3]=[CH2:4]
broken C2–C3, C4–H5; formed C1–H5
activation energy 59.3 ± 0.4 kcal/mol, ΔE = +26.1 ± 0.4 kcal/mol

CC[C:3](CC)([C:2]#[C:1]C)[CH2:4]C>>CC[C:3]1(CC)[C:1](C)=[C:2]1[CH2:4]C
broken C3–C4; formed C1–C3, C2–C4
activation energy 89.1 ± 2.0 kcal/mol, ΔE = +15.3 ± 0.4 kcal/mol